Calculated reaction path (electronic energies, gas phase; ±3 kJ/mol)

COC(C)(C)N(C)CN → C=O.CC(C)N(C)CN (loss of formaldehyde)

Start (Å)
C 2.472 -0.384 0.880
O 1.273 -0.586 0.166
C 0.202 0.344 0.414
C -0.324 0.185 1.840
C 0.678 1.782 0.229
N -0.842 0.037 -0.547
C -0.513 0.424 -1.915
C -1.274 -1.367 -0.525
N -2.632 -1.576 -0.982
H 2.969 0.546 0.591
H 2.315 -0.378 1.961
H 3.123 -1.217 0.631
H -0.573 -0.845 2.074
H 0.423 0.518 2.558
H -1.212 0.801 1.965
H 1.256 1.896 -0.685
H 1.303 2.085 1.068
H -0.183 2.446 0.192
H -0.459 1.505 -2.012
H 0.430 -0.017 -2.260
H -1.311 0.086 -2.571
H -1.204 -1.731 0.492
H -0.613 -1.989 -1.137
H -3.245 -0.904 -0.538
H -2.712 -1.435 -1.979

Saddle point (Å), 224 kJ/mol above the start
C 2.457 -0.995 -0.067
O 1.441 -1.088 -0.964
C -0.186 0.714 0.677
C -0.272 0.049 2.016
C 0.582 1.985 0.526
N -0.690 0.158 -0.367
C -0.498 0.712 -1.708
C -1.313 -1.199 -0.363
N -2.694 -1.216 -0.730
H 3.415 -0.633 -0.494
H 2.257 -0.272 0.777
H 2.704 -1.946 0.448
H 0.331 -0.858 1.997
H 0.121 0.710 2.781
H -1.296 -0.217 2.274
H 1.386 1.818 -0.192
H 1.009 2.285 1.476
H -0.052 2.790 0.154
H -0.557 1.794 -1.690
H 0.488 0.333 -2.007
H -1.280 0.324 -2.353
H -1.187 -1.614 0.626
H -0.686 -1.768 -1.045
H -3.275 -0.623 -0.158
H -2.857 -1.015 -1.703

Product (Å), 53 kJ/mol from the start
C 3.562 -0.064 -0.831
O 2.713 -0.188 -1.675
C -0.004 0.318 0.775
C -0.485 0.231 2.219
C 0.531 1.722 0.527
N -1.102 -0.030 -0.142
C -0.888 0.448 -1.504
C -1.285 -1.484 -0.171
N -2.537 -1.941 -0.729
H 4.338 0.713 -0.902
H 0.830 -0.389 0.629
H 3.603 -0.726 0.049
H -0.906 -0.739 2.472
H 0.345 0.424 2.900
H -1.255 0.985 2.385
H 1.025 1.811 -0.438
H 1.255 1.974 1.301
H -0.280 2.449 0.577
H -0.889 1.533 -1.536
H 0.051 0.079 -1.938
H -1.714 0.111 -2.127
H -1.219 -1.850 0.850
H -0.472 -1.959 -0.740
H -3.302 -1.424 -0.317
H -2.572 -1.778 -1.725

Bond lengths, start to saddle to product (Å; atoms in order): C1–H11 1.09, 1.13, 3.11; O2–C3 1.44, 2.93, 3.69; C3–H11 2.72, 2.64, 1.10